Easiest reactions found, calculated (electronic energies, gas phase; reactants and products apart; closed-shell steps only; from a machine-learned potential)

From C=C1C[C@H](O)[C@H]1ON
→ C=C(C)C(C=O)ON: barrier 201 ± 2 kJ/mol   reaction energy -54 ± 2 kJ/mol
→ C/C(=C/ON)CC=O: barrier 206 ± 2 kJ/mol   reaction energy -64 ± 2 kJ/mol
→ C=C(CC=O)CON: barrier 326 ± 2 kJ/mol   reaction energy -44 ± 2 kJ/mol


From CO[C@](C)(NO)[C@H](C)N
→ C/C(=N\O)C(C)N.CO: barrier 219 ± 3 kJ/mol   reaction energy 28 ± 3 kJ/mol  (loss of methanol)
→ C=CC(C)(NO)OC.N: barrier 329 ± 3 kJ/mol   reaction energy 89 ± 3 kJ/mol  (loss of ammonia)
→ CC=N.CO.C[C]NO: barrier 377 ± 3 kJ/mol   reaction energy 293 ± 3 kJ/mol


From C/N=N/C(F)=S.COCNO
→ COC(NO)N(C)/N=C(/F)S: barrier 170 ± 3 kJ/mol   reaction energy -101 ± 3 kJ/mol  (addition)
→ CN(COCNO)/N=C(/F)S: barrier 195 ± 9 kJ/mol   reaction energy -100 ± 3 kJ/mol  (addition)